Computed activation energies (gas phase, electronic energies; relative to the pair in contact; closed-shell steps only; from a machine-learned potential)

Reactions of O=CCC(F)F.[C-]#N

| product | barrier (kcal/mol) | kind |
|---|---|---|
| N#CC([O-])CC(F)F | 3.5 ± 0.6 | addition |
| C#N.[O-]/C=C\C(F)F | 9.0 ± 0.6 | hydrogen transfer between molecules |
| C#N.[O-]/C=C/C(F)F | 10.1 ± 0.6 | hydrogen transfer between molecules |
| N#CO[CH-]CC(F)F | 58.5 ± 0.6 | addition |


Reactions of CC=O.[Cl-]

| product | barrier (kcal/mol) | kind |
|---|---|---|
| C.[C-]#[O+].[Cl-] | 72.4 ± 0.3 | loss of methane |
| [O-]CCCl | 78.2 ± 0.3 | addition |


Reactions of O=CCCl.[O-]O

| product | barrier (kcal/mol) | kind |
|---|---|---|
| O=[C-]CCl.OO | 8.6 ± 0.4 | hydrogen transfer between molecules |


Reactions of C[S-].C[Si](C)(C)CC=O

| product | barrier (kcal/mol) | kind |
|---|---|---|
| CS.C[Si](C)(C)/C=C/[O-] | 11.3 ± 0.6 | hydrogen transfer between molecules |
| CS.C[Si](C)(C)/C=C\[O-] | 13.7 ± 0.6 | hydrogen transfer between molecules |
| CSC=O.[CH2-][Si](C)(C)C | 42.7 ± 0.6 | substitution at carbon |